Computed reactions and their energies (gas phase, electronic energies; reactants and products apart; machine-learned potential, ±0.7 kcal/mol)

Reactions of CCSC(C)S.FCC1C=CC1
1. CCS[C@H](C)S[C@@H]1CC[C@@H]1CF; energy change -27.2 kcal/mol  (addition)
2. CCS[C@H](C)S[C@@H]1CC[C@H]1CF; energy change -28.0 kcal/mol  (addition)
3. C[C@@H](S)S[C@@H](C)[C@H]1CC[C@@H]1CF; energy change -29.4 kcal/mol  (addition)

Reactions of NCC1CN=N1.O/C(Cl)=C(/F)Br
1. NCC1=NN([C@](O)(Cl)[C@@H](F)Br)C1; energy change -36.1 kcal/mol  (addition)

Reactions of CBC(C)(N)COC
1. C[BH2-]C(OC)C(C)=[NH2+]; energy change 12.5 kcal/mol
2. C[BH2-]/[NH+]=C(/C)COC; energy change -5.3 kcal/mol

Reactions of CCC(F)(CN)CCO
1. C/C=C(/CN)CCO.F; energy change 16.9 kcal/mol  (loss of hydrogen fluoride)
2. C=CC(F)(CC)CN.O; energy change 11.5 kcal/mol  (loss of water)
3. C=O.CCC(C)(F)CN; energy change 17.7 kcal/mol  (loss of formaldehyde)

Reactions of CC1=C(C=O)C(C)(Cl)C1
1. C=C(C)/C(C=O)=C(\C)Cl; energy change -2.7 kcal/mol  (ring opening)
2. C=C1CC(C)=C1C=O.Cl; energy change 22.1 kcal/mol  (loss of hydrogen chloride)
3. CC1=CC(C)=C1C=O.Cl; energy change 49.8 kcal/mol  (loss of hydrogen chloride)

Reactions of CC(CC1=CNO1)N(C)O
1. CC(CC(=O)C=N)N(C)O; energy change -59.1 kcal/mol  (ring opening)
2. C[C@H]1C[C@]2(CNO2)ON1C; energy change -19.7 kcal/mol
3. C[C@H](C[C@@H]1[C]NO1)N(C)O; energy change 28.8 kcal/mol  ([1,2] hydrogen shift)
4. C=NC(C)CC1=CNO1.O; energy change -21.4 kcal/mol  (loss of water)